Calculated reactions (gas phase, electronic energies; closed-shell steps only)

reactant: C=C=NC(C)(C)NCC
product: CC#N.CCN=C(C)C
barrier: 18.1 ± 0.7 kcal/mol

reactant: C=C=NC(C)(C)NCC
product: C=C(C)NCC.CC#N
barrier: 28.4 ± 0.6 kcal/mol

reactant: C=C=NC(C)(C)NCC
product: C=C=NC(=C)C.CCN
barrier: 78.0 ± 0.6 kcal/mol


reactant: CC[C@]1(O)C[C@]1(C)S
product: C=C(O)CC.CC=S
barrier: 52.8 ± 0.6 kcal/mol

reactant: CC[C@]1(O)C[C@]1(C)S
product: CCC(C)(O)C(C)=S
barrier: 56.3 ± 0.6 kcal/mol


reactant: C=CC(C)(C(C)=O)C(=O)Br
product: C/C=C(\C)C(=O)Br.C=C=O
barrier: 61.4 ± 0.7 kcal/mol

reactant: C=CC(C)(C(C)=O)C(=O)Br
product: CC1(C(=O)Br)CCCC1=O
barrier: 70.4 ± 2.1 kcal/mol

reactant: C=CC(C)(C(C)=O)C(=O)Br
product: C=CC(C)(C(=C)O)C(=O)Br
barrier: 70.7 ± 0.7 kcal/mol

reactant: C=CC(C)(C(C)=O)C(=O)Br
product: C=C[C@]1(C)C(=C)O[C@]1(O)Br
barrier: 72.9 ± 0.7 kcal/mol

reactant: C=CC(C)(C(C)=O)C(=O)Br
product: CC(=O)[C@]1(C)[C@@H]2CO[C@@]21Br
barrier: 78.6 ± 2.1 kcal/mol

reactant: C=CC(C)(C(C)=O)C(=O)Br
product: C=C=C(C)C(=O)Br.CC=O
barrier: 81.8 ± 0.7 kcal/mol


reactant: NOC1CCC1(N)N
product: N.N=C1CCC1ON
barrier: 61.8 ± 0.6 kcal/mol


reactant: C[N+]1=N[C@]2(C=[BH-]1)[C@](C)(Br)[C@]21NP1
product: CN1B[C@H]2C(=N1)[C@@]1(NP1)[C@@]2(C)Br
barrier: 13.0 ± 0.9 kcal/mol


reactant: CNCCSN
product: CNCC=S.N
barrier: 58.8 ± 0.4 kcal/mol

reactant: CNCCSN
product: C=CSN.CN
barrier: 60.0 ± 0.4 kcal/mol

reactant: CNCCSN
product: C=CNC.NS
barrier: 81.2 ± 0.4 kcal/mol


reactant: CC(=O)C(F)(P)C#N
product: C[C@]1(O)P[C@@]1(F)C#N
barrier: 45.8 ± 0.6 kcal/mol

reactant: CC(=O)C(F)(P)C#N
product: C/C(OP)=C(\F)C#N
barrier: 53.5 ± 0.6 kcal/mol

reactant: CC(=O)C(F)(P)C#N
product: CC(=O)C(=P)C#N.F
barrier: 55.4 ± 0.6 kcal/mol

reactant: CC(=O)C(F)(P)C#N
product: CC=O.N#CC(F)=P
barrier: 65.7 ± 0.6 kcal/mol

reactant: CC(=O)C(F)(P)C#N
product: C=C(O)C(F)(P)C#N
barrier: 70.8 ± 0.6 kcal/mol

reactant: CC(=O)C(F)(P)C#N
product: C=C=O.N=C=C(F)P
barrier: 73.2 ± 0.6 kcal/mol

reactant: CC(=O)C(F)(P)C#N
product: C#N.CC(=O)C(F)=P
barrier: 91.8 ± 0.6 kcal/mol


reactant: COC(C)(F)C(=O)C#N
product: C=C(OC)C(=O)C#N.F
barrier: 55.5 ± 0.6 kcal/mol

reactant: COC(C)(F)C(=O)C#N
product: C/C(F)=C(/O)C#N.C=O
barrier: 55.7 ± 0.7 kcal/mol

reactant: COC(C)(F)C(=O)C#N
product: CC(=O)C(=O)C#N.CF
barrier: 77.7 ± 0.7 kcal/mol